Computed reactions, easiest found (gas phase, no zero-point energy; reactants and products apart)

Reactant: C=C(C)C1CC1=C=N
Product: C=C1C=C(C)CC1=N
Barrier: 1.40 ± 0.09 eV
Reaction energy: -2.12 ± 0.02 eV

Reactant: C=C(C)C1CC1=C=N
Product: CC1=CCC#CNC1
Barrier: 1.82 ± 0.02 eV
Reaction energy: 0.55 ± 0.02 eV

Reactant: C=C(C)C1CC1=C=N
Product: CC(C)=CC=C=C=N
Barrier: 2.38 ± 0.09 eV
Reaction energy: -0.39 ± 0.02 eV

Reactant: C=C(C)C1CC1=C=N
Product: C=C(C)[C@H]1C[C@@H]1C#N
Barrier: 3.02 ± 0.02 eV
Reaction energy: -1.57 ± 0.02 eV

Reactant: C=C(C)C1CC1=C=N
Product: CC1(C)C(=N)C2=CC21
Barrier: 3.37 ± 0.03 eV
Reaction energy: 1.69 ± 0.02 eV


Reactant: C=CCC(C(=C)O)C(=N)S
Product: C=C=O.C=CC/C=C(\N)S
Barrier: 1.42 ± 0.03 eV
Reaction energy: 1.01 ± 0.03 eV

Reactant: C=CCC(C(=C)O)C(=N)S
Product: C=C(O)C1CCCNC1=S
Barrier: 2.08 ± 0.03 eV
Reaction energy: -1.12 ± 0.03 eV

Reactant: C=CCC(C(=C)O)C(=N)S
Product: C=C(O)[C@H]1C[C@H](C)SC1=N
Barrier: 2.41 ± 0.03 eV
Reaction energy: -1.06 ± 0.03 eV

Reactant: C=CCC(C(=C)O)C(=N)S
Product: C=C(O)C1CCCSC1=N
Barrier: 2.58 ± 0.09 eV
Reaction energy: -0.81 ± 0.03 eV

Reactant: C=CCC(C(=C)O)C(=N)S
Product: C=C(O)[C@H]1C=CC[C@]1(N)S
Barrier: 2.64 ± 0.03 eV
Reaction energy: -0.40 ± 0.03 eV

Reactant: C=CCC(C(=C)O)C(=N)S
Product: C=C(O)C1=C(S)NC(C)C1
Barrier: 2.67 ± 0.03 eV
Reaction energy: -0.54 ± 0.03 eV

Reactant: C=CCC(C(=C)O)C(=N)S
Product: C=CCCC(=C)O.N=C=S
Barrier: 3.46 ± 0.03 eV
Reaction energy: 0.32 ± 0.03 eV


Reactant: CC(=N)OCO.N=C(Br)CO
Product: Br.C/C(=N/C(=N)CO)OCO
Barrier: 1.20 ± 0.03 eV
Reaction energy: 0.13 ± 0.03 eV

Reactant: CC(=N)OCO.N=C(Br)CO
Product: CC(N)(N/C(Br)=C\O)OCO
Barrier: 1.71 ± 0.03 eV
Reaction energy: -0.05 ± 0.03 eV

Reactant: CC(=N)OCO.N=C(Br)CO
Product: C=C(NC(N)(Br)CO)OCO
Barrier: 1.98 ± 0.03 eV
Reaction energy: 0.02 ± 0.03 eV


Reactant: CB(O)[C@H]1NSC(=O)O[C@@H]1C
Product: C/C=C\NSC(=O)OB(C)O
Barrier: 2.16 ± 0.03 eV
Reaction energy: -1.05 ± 0.03 eV

Reactant: CB(O)[C@H]1NSC(=O)O[C@@H]1C
Product: C=CC(NSC(=O)O)B(C)O
Barrier: 2.65 ± 0.03 eV
Reaction energy: 0.31 ± 0.03 eV

Reactant: CB(O)[C@H]1NSC(=O)O[C@@H]1C
Product: CB1OC(=O)SN[C@H]1[C@@H](C)O
Barrier: 2.69 ± 0.03 eV
Reaction energy: 0.19 ± 0.03 eV

Reactant: CB(O)[C@H]1NSC(=O)O[C@@H]1C
Product: C/C=C(/NSC(=O)O)B(C)O
Barrier: 2.77 ± 0.03 eV
Reaction energy: -0.03 ± 0.03 eV

Reactant: CB(O)[C@H]1NSC(=O)O[C@@H]1C
Product: CB(O)C(NSC=O)C(C)=O
Barrier: 3.18 ± 0.03 eV
Reaction energy: 0.33 ± 0.03 eV


Reactant: C#CC/N=C(C)/C(O)=N\C
Product: C#CC/N=C(\C)C(=O)NC
Barrier: 1.38 ± 0.03 eV
Reaction energy: -0.84 ± 0.03 eV

Reactant: C#CC/N=C(C)/C(O)=N\C
Product: C/N=C(/O)C1(C)C=CC=N1
Barrier: 2.90 ± 0.03 eV
Reaction energy: -1.63 ± 0.03 eV

Reactant: C#CC/N=C(C)/C(O)=N\C
Product: C#CC/N=C\C.CN=C=O
Barrier: 3.51 ± 0.03 eV
Reaction energy: 0.25 ± 0.03 eV


Reactant: OC1C[O+]1[B-](F)(F)F
Product: F.O=CCOB(F)F
Barrier: 0.31 ± 0.02 eV
Reaction energy: -0.02 ± 0.02 eV

Reactant: OC1C[O+]1[B-](F)(F)F
Product: OC(F)COB(F)F
Barrier: 0.80 ± 0.02 eV
Reaction energy: -0.58 ± 0.02 eV

Reactant: OC1C[O+]1[B-](F)(F)F
Product: OC(CF)OB(F)F
Barrier: 1.78 ± 0.03 eV
Reaction energy: -0.40 ± 0.02 eV

Reactant: OC1C[O+]1[B-](F)(F)F
Product: CC(=[OH+])O[B-](F)(F)F
Barrier: 2.41 ± 0.03 eV
Reaction energy: -2.03 ± 0.02 eV

Reactant: OC1C[O+]1[B-](F)(F)F
Product: FB(F)F.O=C1CO1.[H][H]
Barrier: 4.29 ± 0.02 eV
Reaction energy: 1.58 ± 0.02 eV